Lowest calculated barriers found (gas phase, no zero-point energy; products apart; machine-learned potential)

NC1=C(NO)CC1

| product | barrier (kcal/mol) | reaction energy (kcal/mol) | kind |
|---|---|---|---|
| N=C1CCC1=N.O | 24 ± 1 | -30 ± 1 | loss of water |
| C=C(N)C(=C)NO | 34 ± 1 | -8 ± 1 | ring opening |
| N=C1CC=C1N.O | 42 ± 1 | -29 ± 1 | loss of water |
| N=C=C(N)CCO | 76 ± 2 | -28 ± 1 |  |
| CCC(=C=N)NO | 97 ± 1 | 5 ± 1 |  |